Isomers, calculated energies in eV (gas phase, electronic energies; best shapes found; machine-learned potential)

C[SiH]1CCN[SiH2]O1  0.00
C=CO[SiH2]N[SiH2]C  1.69 ± 0.02
C[SiH2]/C=C/N[SiH2]O  1.94 ± 0.02
C=C(O[SiH2]N)[SiH2]C  2.37 ± 0.02
C[SiH2]C1CN[SiH2]O1  2.40 ± 0.02
C=N[SiH2]OC[SiH2]C  3.17 ± 0.02

---

C/C(C#CCN)=N/O  0.00
C/C(C#CCN)=[NH+]\[O-]  0.35 ± 0.02
C=C1NO/C1=C/CN  0.49 ± 0.02
C=C(C#CCN)NO  0.63 ± 0.02
CC(=C=C=CN)NO  0.78 ± 0.02
CC(=C=C1CN1)NO  1.58 ± 0.02
C=C([C-]=C=CN)[NH2+]O  3.40 ± 0.02

---

CNC1N=C(C)CO1  0.00
CN/C=N/C(C)C=O  0.06 ± 0.02
C/N=C/OCC(C)=N  0.32 ± 0.02
C/N=C/N=C(/C)CO  0.37 ± 0.02
C=C1COC(NC)N1  0.50 ± 0.02
C/N=C\N=C(\C)CO  0.58 ± 0.02

---

NC(C(=S)Cl)C1=NOC1  0.00
C=C(N=O)C(N)C(=S)Cl  0.03 ± 0.03
C=C=NOS/C(Cl)=C/N  0.63 ± 0.03

---

C/N=C/C=C(/C)C=O  0.00
C=N/C=C/C(C)=C/O  0.35 ± 0.03
C=N[C@@H]1C=C(C)[C@H]1O  0.97 ± 0.03
C=N[C@@H]1C[C@@]2(C)O[C@@H]12  1.39 ± 0.03

---

CCC(=O)C1CNOC1  0.00
C=C(CNO)C(=O)CC  0.38 ± 0.03
C/C=C(\O)C1CNOC1  0.41 ± 0.03
CC/C(O)=C1/CNOC1  0.53 ± 0.03
C=NOC/C=C(\O)CC  0.54 ± 0.03

---

C[C@@H]1C=C(Br)N[C@@H]1C  0.00
C[C@@H]1CC[C@@H]1C(=N)Br  0.27 ± 0.02
C=CC(C)CC(=N)Br  0.29 ± 0.02
C[C@@H]1C(C(=N)Br)[C@H]1C  0.32 ± 0.02
C=CC(C)/C=C(\N)Br  0.52 ± 0.02

---

CC#C/C=C\N=N  0.00
C=C=C=C/C=N/N  0.19 ± 0.02
C=C=C(C=C)N=N  0.26 ± 0.02
C=C=C1C=CN1N  1.06 ± 0.02

---

CC1=CC(CN)CC1=O  0.00
C=C(/C=C(\C)C=O)CN  1.02 ± 0.03
CC1=CC(C)(CN)C1=O  1.04 ± 0.03
C=C(C=O)/C=C(\C)CN  1.09 ± 0.03
C=C(/C=C(/C)C=O)CN  1.16 ± 0.03
CC(=C=O)/C=C(\C)CN  1.18 ± 0.03
C=C(CN)[C@@H]1C(=O)[C@H]1C  2.09 ± 0.03

---

COC([O-])(O)OC  0.00
COC(C)([O-])OO  2.15 ± 0.01
COOC(C)([O-])O  2.32 ± 0.01